Lowest calculated barriers found (gas phase, electronic energies; relative to the pair in contact; products in contact; machine-learned potential, ±0.6 kcal/mol)

N#C/C=C/C=O.[Br-]

| product | barrier (kcal/mol) | reaction energy (kcal/mol) | kind |
|---|---|---|---|
| C=CC#N.[Br-].[C-]#[O+] | 54.0 | 1.3 | loss of carbon monoxide |
| O=C/C=C\Br.[C-]#N | 72.5 | 43.2 | substitution at carbon |

O=C/C=C/OC(F)(F)F.[Br-]

| product | barrier (kcal/mol) | reaction energy (kcal/mol) | kind |
|---|---|---|---|
| O=C/C=C\Br.[O-]C(F)(F)F | 44.2 | 9.9 | substitution at carbon |
| FC(F)(F)Br.O=C/C=C/[O-] | 72.9 | 33.4 | substitution at carbon |